Calculated reactions, lowest barriers found (electronic energies, gas phase; relative to the pair in contact; products in contact; closed-shell steps only; from a machine-learned potential, ±0.5 kcal/mol)

Reactions of O.OC[OH2+]

| product | reaction energy (kcal/mol) | barrier (kcal/mol) |
|---|---|---|
| O=CO.[H][H].[OH3+] | 28 | 97 |